Calculated reactions, lowest barriers found (gas phase, electronic energies; products apart; closed-shell steps only; machine-learned potential)

Reactant: CCOCNOC
Product: C=NOC.CCO
Barrier: 238 ± 2 kJ/mol
Reaction energy: +30 ± 2 kJ/mol

Reactant: CCOCNOC
Product: CCOC=N.CO
Barrier: 287 ± 2 kJ/mol
Reaction energy: -132 ± 2 kJ/mol

Reactant: CCC1=N[C@@H]2C[C@H]12
Product: CCC1=CCC=N1
Barrier: 127 ± 9 kJ/mol
Reaction energy: -184 ± 2 kJ/mol

Reactant: CCC1=N[C@@H]2C[C@H]12
Product: C=C1C=NC1CC
Barrier: 269 ± 9 kJ/mol
Reaction energy: -60 ± 2 kJ/mol

Reactant: CCC1=N[C@@H]2C[C@H]12
Product: CCc1ccc[nH]1
Barrier: 284 ± 2 kJ/mol
Reaction energy: -243 ± 2 kJ/mol

Reactant: CCC1=N[C@@H]2C[C@H]12
Product: C/C=C1\CCC=N1
Barrier: 290 ± 2 kJ/mol
Reaction energy: -181 ± 2 kJ/mol

Reactant: CCC1=N[C@@H]2C[C@H]12
Product: C/C=C1/N[C@@H]2C[C@H]12
Barrier: 318 ± 2 kJ/mol
Reaction energy: -10 ± 2 kJ/mol